Lowest calculated barriers found (gas phase, no zero-point energy; products apart; closed-shell steps only; ±0.6 kcal/mol)

reactant: N#CC1(CCF)CC1
product: C=CC1(C#N)CC1.F
reaction energy: 14.2 kcal/mol
barrier: 63.3 kcal/mol

reactant: N#CC1(CCF)CC1
product: C=CF.N=C=C1CC1
reaction energy: 62.9 kcal/mol
barrier: 83.3 kcal/mol

reactant: N#CC1(CCF)CC1
product: FC1CC2([C]N1)CC2
reaction energy: 32.2 kcal/mol
barrier: 91.8 kcal/mol

reactant: N#CC1(CCF)CC1
product: N=C1[C@@H]2C[C@]12CCF
reaction energy: 40.8 kcal/mol
barrier: 108.1 kcal/mol